Isomers, calculated energies in kcal/mol (electronic energies, gas phase; best shapes found)

O=C1CCC(Br)ON1 < OC1=NOC(Br)CC1 < OC1=CCC(Br)ON1 < NOC1(Br)CCC1=O
0.0, 2.4 ± 0.6, 19.9 ± 0.6, 28.5 ± 0.6

C/[O+]=C1/CC(C)(C)O1 < COC(=O)C[C+](C)C < C/[O+]=C1\OC1C(C)C
0.0, 12.8 ± 0.3, 33.8 ± 0.3

CC(=S)[C@@]1(C)CC[C@H](O)C1 < C[C@@H](S)[C@@]1(C)C=C[C@H](O)C1 < CC(=S)C(C)(C)CCC=O < CCC(C)(CC=O)C(C)=S
0.0, 3.6 ± 0.7, 6.4 ± 0.7, 7.3 ± 0.7

C=C=CC(F)Cl < C#CCC(F)Cl < C#CC(Cl)CF < F/C=C1/CC1Cl < FC1C/C1=C/Cl
0.0, 0.2 ± 0.4, 5.3 ± 0.4, 9.5 ± 0.4, 10.2 ± 0.4